Loss of acetaldehyde, calculated barrier and reaction energy (gas phase, no zero-point energy; products apart; closed-shell steps only; ±2 kJ/mol)

(barrier, reaction energy; kJ/mol)
C=COP(CC)CSC → C/C=P/CSC.CC=O: 207, +103
C=COP(CC)CSC → CC/P=C\SC.CC=O: 194, +87
C[C@@H]1NC[C@@H]1[C@@H](C)O → CC1CCN1.CC=O: 388, +65
C=CCN(C)C(C)O → C=CCNC.CC=O: 161, +61
CC=C=C(P)C(C)O → CC=C=CP.CC=O: 339, +66
CC(=O)C(Br)CCl → CC=O.Cl/C=C\Br: 381, +136
C#CC1(OCC)NOCN1C → C=C=C1NOCN1C.CC=O: 193, +36
C=NC(N)(N=O)OCC → C=N/C(N)=N/O.CC=O: 160, -58
CC(Br)OC(F)(F)F → CC=O.FC(F)(F)Br: 369, +95
CC=C=C(P)C(C)O → CC=O.CCC#CP: 178, +51
C=CO/C=C/SN → C#CSN.CC=O: 249, +93